Easiest calculated reactions found for ClCBr, by partner (electronic energies, gas phase; reactants and products apart; closed-shell steps only; machine-learned potential)

hydroxyborane: OBC(Cl)Br.[H][H], barrier 43.1 ± 0.3 kcal/mol, ΔE -0.9 ± 0.3 kcal/mol
hydrazine: N[NH+]([H-]Br)CCl, barrier 43.6 ± 0.4 kcal/mol, ΔE -15.9 ± 0.4 kcal/mol
methyl vinyl ether: COC(Br)CCCl, barrier 44.0 ± 0.6 kcal/mol, ΔE -31.3 ± 0.5 kcal/mol
hydrogen sulfide: Br.SCCl, barrier 52.2 ± 0.3 kcal/mol, ΔE -2.6 ± 0.3 kcal/mol
vinyl alcohol: OC(Br)CCCl, barrier 61.0 ± 2.0 kcal/mol, ΔE -30.0 ± 0.4 kcal/mol